Isomers, calculated energies in kcal/mol (electronic energies, gas phase; best shapes found; from a machine-learned potential, ±0.6 kcal/mol)

CS(=O)([O-])=CC(=O)CO  0.0
COCC(=O)CS(=O)[O-]  6.7
CS(=O)(=O)C/C([O-])=C\O  18.2
C=S(=O)([O-])CC(=O)CO  20.4
CS(=O)(=O)CC(=O)C[O-]  21.5
[CH2-]OC(=O)CS(C)(=O)=O  47.1